Computed reactions and their energies (electronic energies, gas phase; reactants and products apart; from a machine-learned potential, ±0.6 kcal/mol)

**BO.O=C=CC1CC1**

| product | reaction energy (kcal/mol) |
|---|---|
| OBO/C=C/C1CC1 | -55 |
| OBO/C=C\C1CC1 | -56 |
| BO/C(O)=C/C1CC1 | -10 |
| B=O.O=CCC1CC1 | -20 |
| BOC(=O)CC1CC1 | -30 |
| O=C=C[C@H]1C[C@H]1BO.[H][H] | -1 |

---

**BO.O=C=Cc1ccc(F)cc1**

| product | reaction energy (kcal/mol) |
|---|---|
| O=CC(BO)c1ccc(F)cc1 | -31 |
| BOC(=O)Cc1ccc(F)cc1 | -27 |
| BOC(=O)/C=C1/C=CC(F)=CC1 | -2 |
| BO/C(O)=C\c1ccc(F)cc1 | -9 |
| O=C=C[C@@]1(BO)C=C[C@@H](F)C=C1 | 6 |
| O=C=CC1=CCC(F)=CC1BO | -2 |
| BOC1(C=C=O)C=CC(F)=CC1 | 24 |

---

**BO.C#CCC=C=O**

| product | reaction energy (kcal/mol) |
|---|---|
| C#CC/C=C\OBO | -56 |
| C=C1CC=C1OBO | -65 |
| BO/C(O)=C/CC#C | -11 |

---

**BO.O=C=CC1CCC1**

| product | reaction energy (kcal/mol) |
|---|---|
| O=CC(BO)C1CCC1 | -35 |
| OBO/C=C\C1CCC1 | -55 |
| BO/C(O)=C/C1CCC1 | -8 |

---

**BO.COCC=C=O**

| product | reaction energy (kcal/mol) |
|---|---|
| COC/C=C/OBO | -54 |
| COCC(BO)C=O | -36 |
| BO/C(O)=C/COC | -9 |

---

**BO.O=C=CC(F)(F)F**

| product | reaction energy (kcal/mol) |
|---|---|
| BC(C(=O)O)C(F)(F)F | -4 |
| OBO/C=C\C(F)(F)F | -54 |
| O=CC(BO)C(F)(F)F | -34 |
| O=C=C(BO)C(F)(F)F.[H][H] | -11 |
| BO/C(O)=C/C(F)(F)F | -11 |
| BOC(=O)CC(F)(F)F | -29 |